Easiest reactions found, calculated (electronic energies, gas phase; relative to separate molecules; machine-learned potential, ±0.8 kcal/mol)

Start: C#CC1CCC1.N=C(O)C(N)O
* C=C(N/C(O)=C(/N)O)C1CCC1, energy change -24 kcal/mol   barrier 41 kcal/mol
* C=C(OC(N)C(=N)O)C1CCC1, energy change -30 kcal/mol   barrier 52 kcal/mol
* N=C(O)C(N)O/C=C/C1CCC1, energy change -26 kcal/mol   barrier 57 kcal/mol